Isomers by computed energy, kcal/mol (gas phase, electronic energies; best shapes found; machine-learned potential)

| isomer | energy |
|---|---|
| NOC(Cl)CN=C=O | 0 |
| CC(Cl)(ON)OC#N | 22 ± 1 |
| N#COCC(Cl)ON | 28 ± 1 |
| N#COC(Cl)CON | 34 ± 1 |
| N#COC[C-](Cl)O[NH3+] | 91 ± 1 |

| isomer | energy |
|---|---|
| C/C=C1\C=CCC1(C)O | 0 |
| CCC1=C(O)C(C)C=C1 | 0 |
| CCC1(C)C=CC=C1O | 1 ± 1 |
| CCC1(O)C=CC=C1C | 3 ± 1 |
| CCC1=CC=CC1(C)O | 3 ± 1 |
| C=C/C=C(/CC)C(C)=O | 7 ± 1 |
| CC[C@]12CC=C[C@@]1(C)O2 | 12 ± 1 |
| CC[C@]12C=CC[C@@]1(C)O2 | 12 ± 1 |
| CCC1=CC[C@H]2O[C@@]12C | 14 ± 1 |
| CC[C@H]1C=C[C@@H]2O[C@]12C | 17 ± 1 |

| isomer | energy |
|---|---|
| C=C1C(=S)C=C1[SiH](O)C#N | 0 |
| C=C=C(C=C=S)[SiH](O)C#N | 9 ± 1 |
| C=C1C([S-])=CC1[Si](=[OH+])C#N | 32 ± 2 |
| C=C1S[C@]12C=C2[Si@H](O)C#N | 37 ± 1 |
| C[C@]12C(=S)[C@@H]1/C2=[Si](\O)C#N | 44 ± 1 |
| C[C@]12C(=S)[C@@H]1/C2=[Si](/O)C#N | 45 ± 1 |
| N#C[SiH](O)C1=CC2=C1CS2 | 59 ± 1 |

| isomer | energy |
|---|---|
| Fc1cc[nH]c1 | 0 |
| FC1=CC=NC1 | 12 ± 1 |
| FC1C=CN=C1 | 20 ± 1 |
| [C-]#[N+]CC(=C)F | 32 ± 1 |

| isomer | energy |
|---|---|
| C=C(C)[C@@H](/C=C/O)[C@@H](C)O | 0 |
| CC(C)=C(/C=C/O)C(C)O | 0 |
| C[C@H]1OC(C)(C)[C@H]1/C=C/O | 3 ± 1 |

| isomer | energy |
|---|---|
| CC(C)C1=NCCCC1C | 0 |
| CC(C)C1=CCCCN1C | 10 ± 1 |
| CC(C)=C1[CH-]CCC[NH+]1C | 70 ± 1 |